Calculated reactions, lowest barriers found (gas phase, electronic energies; relative to separate molecules; products apart, ions in contact; closed-shell steps only; ±0.6 kcal/mol)

# C/C=C(\Cl)Br.S=C1CC1CBr

| product | barrier (kcal/mol) | reaction energy (kcal/mol) | kind |
|---|---|---|---|
| C=C[C@](Cl)(Br)S[C@@H]1C[C@@H]1CBr | 23 | -27 | addition |
| C[C@H](SC1=C[C@@H]1CBr)[C@H](Cl)Br | 39 | -11 | addition |
| C[C@H](SC1=C[C@H]1CBr)[C@H](Cl)Br | 40 | -11 | addition |
| CCC(Cl)(Br)SC1=C(CBr)C1 | 43 | -10 | addition |


# C=CN(C)C=C.O=C=NC#CO

| product | barrier (kcal/mol) | reaction energy (kcal/mol) | kind |
|---|---|---|---|
| C=CN(C)C(C)C(=C=O)N=C=O | 4 | -55 | addition |
| C=CN(C)C1CC(=O)N=C=C1O | 11 | -16 | [4+2] cycloaddition |
| C=CN(C)[C@H]1C[C@@]1(C=O)N=C=O | 56 | -55 |  |


# C/C=C(\Cl)CON

| product | barrier (kcal/mol) | reaction energy (kcal/mol) | kind |
|---|---|---|---|
| C=C(Cl)CC.N=O | 47 | 24 |  |
| C/C=C(\Cl)C=O.N | 70 | -35 | loss of ammonia |
| CC=C=CON.Cl | 71 | 32 | loss of hydrogen chloride |


# CC#CC(=C=C=NC)CC

| product | barrier (kcal/mol) | reaction energy (kcal/mol) | kind |
|---|---|---|---|
| CCC1=C=C(C)N(C)C#C1 | 42 | 25 | ring closure (ring of 6) |
| C=N[C]/C=C(/C#CC)CC | 54 | 5 | [1,4] hydrogen shift |
| C=C.CC=C=C=C=C=NC | 61 | 32 | loss of ethylene |
| CC#C/C(C#CNC)=C\C | 66 | 0 | [1,5] hydrogen shift |


# C=C[C@](C)(SN)[C@H](C)F

| product | barrier (kcal/mol) | reaction energy (kcal/mol) | kind |
|---|---|---|---|
| C[C@H](F)[C@]1(C)CCNS1 | 65 | -13 |  |


# CCOC(Cl)OC

| product | barrier (kcal/mol) | reaction energy (kcal/mol) | kind |
|---|---|---|---|
| CCCl.COC=O | 57 | -7 |  |
| CCOC=O.CCl | 63 | -8 | loss of chloromethane |
| C=C.COC(O)Cl | 74 | 18 | loss of ethylene |
| CCOC.O=CCl | 75 | 10 |  |
| CCOC(C)=O.Cl | 80 | -21 | loss of hydrogen chloride |
| CC.COC(=O)Cl | 92 | -9 | loss of ethane |


# CCC(O)(S)C=C=S

| product | barrier (kcal/mol) | reaction energy (kcal/mol) | kind |
|---|---|---|---|
| CC/C(O)=C\C(=S)S | 27 | -16 | [1,3] shift of a group |
| CCC(=O)C=C=S.S | 37 | 2 | loss of hydrogen sulfide |
| C#CS.CCC(=O)S | 39 | 20 |  |
| CCC(=S)C=C=S.O | 41 | 4 | loss of water |
| CCC1(O)CC(=S)S1 | 52 | -18 |  |
| C#CS.C/C=C(/O)S | 56 | 38 |  |


# C=CC(N)(S)CCBr

| product | barrier (kcal/mol) | reaction energy (kcal/mol) | kind |
|---|---|---|---|
| C=CC([NH3+])([S-])CCBr | 30 | 19 | [1,3] hydrogen shift |
| N/C(=C/CS)CCBr | 35 | -6 | [1,3] shift of a group |
| C[C@H]1S[C@@]1(N)CCBr | 57 | -10 |  |
| C=CC([NH3+])(S)C=C.[Br-] | 59 | 11 | loss of bromide |
| C/C=C(\N)S.C=CBr | 59 | 21 |  |